Dissociation, calculated (gas phase, electronic energies; products in contact)

(barrier, reaction energy; kcal/mol)
C/C(=C/C(C)Cl)NN>>C/C=C\C(C)=[NH+]\N.[Cl-]  15 ± 1  1 ± 1
CCN(CO)C(Cl)NC>>CCN(/C=[NH+]/C)CO.[Cl-]  5 ± 1  -6 ± 1
C=NCSN(N)CC>>C=NC[S-].CCN=[NH2+]  50 ± 2  27 ± 1
CC(N)(Br)CCCO>>CC(=[NH2+])CCCO.[Br-]  22 ± 1  9 ± 1